Reactions found by calculation (electronic energies, gas phase; products apart; closed-shell steps only; machine-learned potential, ±0.4 kcal/mol)

CC(C(C)=[NH:2])=[NH:1]>>CC1=C(C)[NH:2][NH:1]1
formed N1–N2
barrier 69.7 kcal/mol, reaction energy +42.9 kcal/mol

CC([C:1](C)=[NH:2])=[NH:3]>>CC1=[N:3][C:1]1(C)[NH2:2]
broken N3–H4; formed C1–N3, N2–H4
barrier 88.9 kcal/mol, reaction energy +24.7 kcal/mol

CC([C:2](=N)[CH3:1])=[NH:3]>>CC(=[C:2]=N)[NH:3][CH3:1]
broken C1–C2; formed C1–N3
barrier 101.5 kcal/mol, reaction energy +29.5 kcal/mol

CC(=N)[C:2]([CH3:1])=[NH:3]>>CC(=N)[C:2]#[N:3].[CH4:1]
broken C1–C2, N3–H4; formed C1–H4
barrier 102.0 kcal/mol, reaction energy +10.2 kcal/mol

CC/[CH:1]=C/[N:2](C)[CH2:3][CH3:4]>>CC[CH2:1]/C=[N:2]\C.[CH2:3]=[CH2:4]
broken N2–C3, C4–H5; formed C1–H5
barrier 61.6 kcal/mol, reaction energy +21.8 kcal/mol

CCN(C)/[CH:3]=[CH:2]/C[CH3:1]>>CCN(C)[CH:3]1[CH2:1]C[CH2:2]1
broken C1–H4; formed C1–C3, C2–H4
barrier 79.7 kcal/mol, reaction energy +7.6 kcal/mol